Computed reactions, easiest found (electronic energies, gas phase; reactants and products apart; closed-shell steps only; machine-learned potential, ±0.7 kcal/mol)

**C#CC1=NON1.CS/C(S)=C/S**
* C=C(C1=NON1)C(S)(C=S)SC, ΔE = -36.2 kcal/mol; barrier 21.7 kcal/mol  (addition)
* C#CC1(C(S)(C=S)SC)NON1, ΔE = 1.1 kcal/mol; barrier 24.4 kcal/mol  (addition)
* CSC(S)(C=S)/C=C/C1=NON1, ΔE = -38.7 kcal/mol; barrier 25.1 kcal/mol  (addition)
* CS[C@]1(S)C=C=C2NON2[C@H]1S, ΔE = 10.0 kcal/mol; barrier 29.4 kcal/mol  ([4+2] cycloaddition)
* C#C[C@H]1NON1[C@H](S)C(=S)SC, ΔE = -8.7 kcal/mol; barrier 30.8 kcal/mol  (addition)
* C#C[C@H]1NON1[C@@](S)(C=S)SC, ΔE = 3.7 kcal/mol; barrier 32.7 kcal/mol  (addition)

**C=C1[C@H]2CO[C@]1(N)C2**
* C=C1C(N)=CC1CO, ΔE = -1.6 kcal/mol; barrier 50.1 kcal/mol
* C=C1C(=N)CC1CO, ΔE = -5.5 kcal/mol; barrier 56.8 kcal/mol

**C#CN1CC(O)=CC1(C)N**
* C=C=NC/C(O)=C\C(C)=N, ΔE = -5.2 kcal/mol; barrier 31.2 kcal/mol
* C=C=NC/C(O)=C\C(=C)N, ΔE = -1.3 kcal/mol; barrier 39.9 kcal/mol
* C#CN1CC1(O)/C=C(\C)N, ΔE = 26.4 kcal/mol; barrier 50.0 kcal/mol  ([1,3] shift of a group)
* C#CNC/C(O)=C\C(C)=N, ΔE = 8.0 kcal/mol; barrier 56.8 kcal/mol
* C#Cn1cc(O)cc1C.N, ΔE = 2.3 kcal/mol; barrier 57.3 kcal/mol  (loss of ammonia)

**CS(=O)C1NC(=O)NC1=O**
* C[S+](O)C1NC(=O)N=C1[O-], ΔE = 38.3 kcal/mol; barrier 39.9 kcal/mol  ([1,5] hydrogen shift)
* C[S+](O)c1[nH]c(=O)[nH]c1[O-], ΔE = 24.4 kcal/mol; barrier 45.3 kcal/mol  ([1,3] hydrogen shift)
* [CH2-][S+](O)C1NC(=O)NC1=O, ΔE = 29.3 kcal/mol; barrier 54.7 kcal/mol  ([1,3] hydrogen shift)
* CS(=O)C1NC(O)=NC1=O, ΔE = 17.1 kcal/mol; barrier 57.2 kcal/mol  ([1,3] hydrogen shift)
* CS(=O)C1N=C(O)NC1=O, ΔE = 16.4 kcal/mol; barrier 60.1 kcal/mol  ([1,3] hydrogen shift)
* [CH2-][S+]1OC2(O)NC(=O)NC12, ΔE = 38.7 kcal/mol; barrier 65.9 kcal/mol
* O=C1NC2(O)CS(=O)C1N2, ΔE = 21.0 kcal/mol; barrier 75.4 kcal/mol

**CCC(C)CSC=O**
* C=C(C)CC.OC=S, ΔE = 25.2 kcal/mol; barrier 56.2 kcal/mol
* CCC(C)CS.[C-]#[O+], ΔE = 8.4 kcal/mol; barrier 61.2 kcal/mol  (loss of carbon monoxide)
* C[C@H](C=O)[C@H](C)CS, ΔE = 7.0 kcal/mol; barrier 77.4 kcal/mol
* C=C(C)CC.O=CS, ΔE = 24.2 kcal/mol; barrier 78.7 kcal/mol
* CCCC(C)SC=O, ΔE = 0.2 kcal/mol; barrier 80.4 kcal/mol

**C=N/C(C)=C/S.CCBr**
* C/N=C(/C)[C@H](S)[C@H](C)Br, ΔE = -21.8 kcal/mol; barrier 51.0 kcal/mol  (addition)
* C/C(CS)=N/CCCBr, ΔE = -23.4 kcal/mol; barrier 55.0 kcal/mol  (addition)